Calculated relative energies of isomers, eV (gas phase, electronic energies; best shapes found; machine-learned potential)

isomer,energy
C=NC(=N)C=O,0.00
CC1(C=O)N=N1,0.82 ± 0.02
C=C(C=O)N=N,0.94 ± 0.02
[O-]/C=C1\CN=[NH+]1,1.89 ± 0.02
O=CC12CN1N2,2.19 ± 0.02

isomer,energy
CN[C@H]1[C@H](N)NCP1C(=O)Cl,0.00
CN/C(=C\N)P(CN)C(=O)Cl,0.23 ± 0.03
C/N=C1/[C@H](N)[C@@](O)(Cl)P1CN,0.71 ± 0.03
CN[C@]1(C=N)P(CN)[C@]1(O)Cl,1.44 ± 0.03

isomer,energy
N#Cp1onc(O)c1=N,0.00
N#Cp1onc([O-])c1=[NH2+],0.78 ± 0.03
N#C/P=C(\N)C(=O)N=O,1.08 ± 0.09

isomer,energy
CC1C=C(C(=O)F)C1,0.00
CC1(F)CC(=C=O)C1,0.64 ± 0.02
C[C@H]1CC(=C=O)[C@H]1F,0.78 ± 0.02